Addition, calculated reaction energy (gas phase, electronic energies; relative to separate molecules; closed-shell steps only; from a machine-learned potential)

reaction energy in kcal/mol
CP(C)C.O=C=C[SiH3]>>CP(C)CC(=O)C[SiH3]  -20.5 ± 0.6
O=C=CS.c1c[nH]cn1>>O=C=CSC1N=CCN1  4.5 ± 0.6
C=P.O=C=Cc1ccco1>>C=PC1(C=C=O)C=CCO1  -2.5 ± 0.7
C/N=C(/Cl)C#N.C=CN(N)CCl>>C=N[C@](Cl)(C#N)[C@H](C)N(N)CCl  -17.2 ± 0.8
C=C=O.NO>>C=C(O)NO  -15.0 ± 0.3
C=[O+][O-].CN(C)C=C=O>>CN(C)C#COCOO  -20.9 ± 0.6
BO.O=C=Cc1ccc(F)cc1>>BOC(=O)/C=C1/C=CC(F)=CC1  -1.5 ± 0.8
C=CC/C=C/N(C)C.F>>CN(C)/C=C/CCCF  -13.8 ± 0.6
C#[N+][O-].CN(C)/C=C/c1ccncc1>>CN(C)C/C=C1\C=CN=CC1C#[N+][O-]  14.3 ± 1.0
C=CCC=C=O.CC(=O)O>>C=CC/C=C(\O)OC(C)=O  -10.4 ± 0.4